Easiest reactions found, calculated (electronic energies, gas phase; reactants and products apart; closed-shell steps only; machine-learned potential)

CS[C@H](N)[C@@H]1C[SiH2]1
1. CS[SiH2]C/C=C\N; activation energy 127 ± 2 kJ/mol, energy change -150 ± 2 kJ/mol
2. CS[C@@H]1N[SiH2][C@H]1C; activation energy 197 ± 2 kJ/mol, energy change -117 ± 2 kJ/mol
3. CS[SiH2][C@H]1C[C@H]1N; activation energy 245 ± 2 kJ/mol, energy change -110 ± 2 kJ/mol


CCC/N=N/CF
1. C=C.C=NNCF; activation energy 214 ± 2 kJ/mol, energy change 94 ± 2 kJ/mol  (loss of ethylene)
2. CCCN/N=C/F; activation energy 263 ± 2 kJ/mol, energy change -4 ± 2 kJ/mol  ([1,3] hydrogen shift)
3. CC/C=N/NCF; activation energy 273 ± 2 kJ/mol, energy change -31 ± 2 kJ/mol  ([1,3] hydrogen shift)
4. CC/C=N\NCF; activation energy 289 ± 2 kJ/mol, energy change -28 ± 2 kJ/mol  ([1,3] hydrogen shift)
5. C=N/N=C\CC.F; activation energy 328 ± 2 kJ/mol, energy change 23 ± 2 kJ/mol  (loss of hydrogen fluoride)
6. CC/C=N/N=C/F.[H][H]; activation energy 344 ± 2 kJ/mol, energy change 89 ± 2 kJ/mol  (loss of hydrogen)


C=CCC#CS.SC1=CN1
1. C=CCC(=C=S)C1(S)CN1; activation energy 1 ± 3 kJ/mol, energy change -319 ± 3 kJ/mol  (addition)
2. C=CCC(=C=S)[C@H]1N[C@@H]1S; activation energy 26 ± 3 kJ/mol, energy change -318 ± 3 kJ/mol  (addition)
3. C=CCC#CSC1(S)CN1; activation energy 45 ± 3 kJ/mol, energy change -253 ± 3 kJ/mol  (addition)
4. C[C@H](CC#CS)[C@H]1NC1=S; activation energy 70 ± 3 kJ/mol, energy change -288 ± 3 kJ/mol  (addition)
5. C[C@H](CC#CS)[C@@H]1NC1=S; activation energy 79 ± 3 kJ/mol, energy change -289 ± 3 kJ/mol  (addition)


C/C=C1\NC1F
1. C/C=[C-]\[NH+]=C\F; activation energy 200 ± 2 kJ/mol, energy change 144 ± 2 kJ/mol  (ring opening)
2. C/C=C1C=N/1.F; activation energy 247 ± 2 kJ/mol, energy change 87 ± 2 kJ/mol  (loss of hydrogen fluoride)
3. C/C=C/N=C/F; activation energy 265 ± 2 kJ/mol, energy change -112 ± 2 kJ/mol
4. C=CC1=NC1F.[H][H]; activation energy 271 ± 2 kJ/mol, energy change 112 ± 2 kJ/mol  (loss of hydrogen)
5. CC(F)C1=CN1; activation energy 326 ± 2 kJ/mol, energy change 127 ± 2 kJ/mol  ([1,3] shift of a group)


C/N=C/CCl.COC(=N)OC
1. C=NC(CCl)C(N)(OC)OC; activation energy 189 ± 3 kJ/mol, energy change -29 ± 3 kJ/mol  (addition)
2. C=NC(CCl)NC(OC)OC; activation energy 216 ± 3 kJ/mol, energy change -10 ± 3 kJ/mol  (addition)
3. COC(N)(C/N=C/CCl)OC; activation energy 257 ± 3 kJ/mol, energy change -43 ± 3 kJ/mol  (addition)
4. CO.COC(=N)C/N=C/CCl; activation energy 382 ± 3 kJ/mol, energy change -2 ± 3 kJ/mol


CC1=NCN=C2C(=O)C12
1. C=N/C(C)=C\C(=O)C#N; activation energy 48 ± 3 kJ/mol, energy change -160 ± 3 kJ/mol
2. C=NC1=CC1=O.CC#N; activation energy 146 ± 3 kJ/mol, energy change 29 ± 3 kJ/mol  (retro-[4+2] cycloaddition)
3. C[C@]12N=CN[C@]13C(=O)[C@H]23; activation energy 233 ± 3 kJ/mol, energy change -85 ± 3 kJ/mol


COC1=C(SC)SCNC1=O
1. COC1=C(SC)SCN=C1O; activation energy 183 ± 3 kJ/mol, energy change 36 ± 3 kJ/mol  ([1,3] hydrogen shift)
2. C=[NH+]/C([O-])=C(/OC)C(=S)SC; activation energy 187 ± 3 kJ/mol, energy change 118 ± 3 kJ/mol  (ring opening)
3. C=NC(=O)/C(OC)=C(\S)SC; activation energy 275 ± 3 kJ/mol, energy change 103 ± 3 kJ/mol
4. C=NC(=O)C(OC)C(=S)SC; activation energy 328 ± 3 kJ/mol, energy change 91 ± 3 kJ/mol


C=C(/C=C\C(C=S)=C\C)CN
1. CC1CC(CN)=CC=C1C=S; activation energy 161 ± 9 kJ/mol, energy change -122 ± 3 kJ/mol  (ring closure (ring of 6))


CC1=C2C(O)=CN2C1
1. C=C(C)C1=NC=C1O; activation energy 80 ± 2 kJ/mol, energy change -90 ± 2 kJ/mol  (ring opening)
2. CC1=C=C(O)C=NC1; activation energy 132 ± 9 kJ/mol, energy change -152 ± 2 kJ/mol  (ring opening)
3. CC1=CN2CC(O)=C12; activation energy 142 ± 2 kJ/mol, energy change -9 ± 2 kJ/mol  ([1,5] hydrogen shift)
4. C=C1CN2CC(O)=C12; activation energy 224 ± 2 kJ/mol, energy change -23 ± 2 kJ/mol  ([1,5] hydrogen shift)
5. CC1=CN(C=C=O)C1; activation energy 278 ± 2 kJ/mol, energy change -147 ± 2 kJ/mol


CCC(=O)C(C)(Cl)CNN
1. CC[C@]1(O)NNC[C@@]1(C)Cl; activation energy 150 ± 3 kJ/mol, energy change -22 ± 3 kJ/mol
2. CCC(=O)/C(C)=C/NN.Cl; activation energy 239 ± 3 kJ/mol, energy change 49 ± 3 kJ/mol  (loss of hydrogen chloride)
3. CCC(=O)C(C)(Cl)C=N.N; activation energy 279 ± 3 kJ/mol, energy change -41 ± 3 kJ/mol  (loss of ammonia)
4. CC(Cl)CNN.CC=C=O; activation energy 379 ± 3 kJ/mol, energy change 124 ± 3 kJ/mol


OC1=NNC2=C1CC2
1. C=c1[nH]nc(O)c1=C; activation energy 163 ± 2 kJ/mol, energy change -49 ± 2 kJ/mol  (ring opening)
2. OC1=C2CCC2N=N1; activation energy 210 ± 2 kJ/mol, energy change 72 ± 2 kJ/mol  ([1,5] hydrogen shift)
3. O=C1NNC2=C1CC2; activation energy 212 ± 2 kJ/mol, energy change 13 ± 2 kJ/mol  ([1,3] hydrogen shift)
4. [O-]C1=N[NH+]=C2CCC12; activation energy 303 ± 2 kJ/mol, energy change 53 ± 2 kJ/mol  ([1,3] hydrogen shift)
5. OC1=C2CC=C2NN1; activation energy 454 ± 2 kJ/mol, energy change 150 ± 2 kJ/mol  ([1,5] hydrogen shift)


C=C1C(=O)SCC1S
1. C[C@]12S[C@H]1CSC2=O; activation energy 233 ± 9 kJ/mol, energy change -24 ± 2 kJ/mol
2. C=C1C=CSC1=O.S; activation energy 251 ± 9 kJ/mol, energy change 64 ± 2 kJ/mol  (loss of hydrogen sulfide)
3. C=C1[C@H]2CS[C@]1(O)S2; activation energy 269 ± 3 kJ/mol, energy change 123 ± 2 kJ/mol
4. SC1CSC2=C1CO2; activation energy 303 ± 2 kJ/mol, energy change 216 ± 2 kJ/mol  (ring closure (ring of 4))
5. C=C=C(O)SCC=S; activation energy 314 ± 2 kJ/mol, energy change 225 ± 2 kJ/mol
6. C=C(C=O)C(S)C=S; activation energy 317 ± 2 kJ/mol, energy change 126 ± 2 kJ/mol
7. C=C(C=S)C(=O)SC; activation energy 346 ± 3 kJ/mol, energy change 71 ± 2 kJ/mol
8. C=CC(=O)SCC=S; activation energy 349 ± 2 kJ/mol, energy change 83 ± 2 kJ/mol
9. CC(=C=O)C(S)C=S; activation energy 352 ± 3 kJ/mol, energy change 132 ± 2 kJ/mol
10. C=C1[SH+][CH-]CSC1=O; activation energy 414 ± 9 kJ/mol, energy change 275 ± 2 kJ/mol  ([1,2] shift of a group)